Calculated start, saddle point and product (electronic energies, gas phase; from a machine-learned potential, ±0.8 kcal/mol)

C[C@@H]1CN=C=C([Si@H]2C[C@@H]2O)O1 → C=CC.N#CC(=O)[Si@H]1C[C@@H]1O (retro-[4+2] cycloaddition)

22
reactant, positions in Å
C -1.487 1.203 -1.915
C -1.838 -0.032 -1.114
C -2.743 0.301 0.079
N -2.848 -0.971 0.852
C -1.668 -1.254 1.154
C -0.465 -0.907 0.628
Si 1.194 -0.842 1.409
C 2.714 -1.288 0.462
C 2.491 0.236 0.657
O 3.400 0.919 1.486
O -0.580 -0.656 -0.728
H -2.392 1.682 -2.287
H -0.863 0.935 -2.764
H -0.943 1.911 -1.290
H -2.350 -0.766 -1.738
H -3.721 0.607 -0.283
H -2.305 1.092 0.687
H 1.147 -1.074 2.854
H 3.531 -1.692 1.052
H 2.679 -1.661 -0.553
H 2.245 0.756 -0.267
H 4.261 0.887 1.061

22
transition state, 26.4 kcal/mol above the reactant
C -1.054 1.397 -1.070
C -2.030 0.268 -1.131
C -3.091 0.223 -0.169
N -2.852 -1.009 1.073
C -1.680 -1.268 1.225
C -0.479 -1.119 0.507
Si 1.206 -0.816 1.226
C 2.686 -1.348 0.258
C 2.400 0.172 0.211
O 3.314 1.015 0.867
O -0.703 -1.161 -0.754
H -1.548 2.337 -1.320
H -0.222 1.250 -1.753
H -0.658 1.499 -0.056
H -2.218 -0.186 -2.091
H -4.039 -0.147 -0.532
H -3.182 1.097 0.465
H 1.240 -0.781 2.690
H 3.571 -1.620 0.823
H 2.569 -1.890 -0.672
H 2.073 0.529 -0.763
H 4.155 0.947 0.408

22
product, -26.3 kcal/mol relative to the reactant
C -0.511 2.505 -0.465
C -1.484 1.370 -0.446
C -2.282 1.076 0.582
N -2.927 -2.643 1.316
C -2.048 -2.365 0.615
C -0.866 -1.980 -0.189
Si 0.610 -1.141 0.665
C 2.234 -1.776 0.039
C 1.818 -0.401 -0.520
O 2.564 0.716 -0.106
O -0.838 -2.233 -1.376
H -0.690 3.148 -1.327
H 0.514 2.141 -0.539
H -0.599 3.108 0.436
H -1.539 0.759 -1.342
H -2.986 0.258 0.544
H -2.262 1.666 1.490
H 0.424 -0.699 2.046
H 3.061 -1.745 0.737
H 2.271 -2.597 -0.666
H 1.547 -0.410 -1.573
H 3.446 0.633 -0.478

Changing bonds at start, saddle and product (Å; atoms numbered as listed): C2–O11 1.46, 1.99, 3.78; C3–N4 1.49, 1.77, 3.85